Computed reactant, transition state and product (electronic energies, gas phase; ±0.6 kcal/mol)

CP(C)C(=N)CCF → CPC.N#CCCF

19
reactant, positions in Å
C 0.86 -0.61 -0.58
C 1.45 0.76 -0.35
N 1.11 -1.16 -1.71
P -0.20 -1.49 0.66
C -0.35 -0.27 2.03
C -1.83 -1.22 -0.16
C 0.64 1.83 -1.04
F -0.63 1.92 -0.47
H 1.54 1.00 0.71
H 2.44 0.77 -0.80
H 0.68 -2.09 -1.77
H 0.59 -0.19 2.56
H -0.66 0.72 1.68
H -1.09 -0.65 2.73
H -2.01 -0.17 -0.35
H -1.85 -1.77 -1.10
H -2.61 -1.62 0.49
H 1.10 2.81 -0.94
H 0.50 1.59 -2.10

19
transition state, 57 kcal/mol above the reactant
C 1.11 -0.43 -0.71
C 1.61 0.98 -0.78
N 1.24 -1.40 -1.48
P -0.08 -1.20 0.56
C -0.56 -0.76 2.30
C -1.70 -0.91 -0.23
C 0.57 1.94 -1.29
F -0.48 2.03 -0.38
H 1.95 1.31 0.20
H 2.46 1.00 -1.46
H 0.47 -2.31 -0.35
H 0.30 -0.86 2.96
H -0.92 0.27 2.32
H -1.35 -1.43 2.63
H -2.00 0.12 -0.10
H -1.62 -1.15 -1.29
H -2.44 -1.56 0.24
H 0.98 2.94 -1.41
H 0.15 1.59 -2.24

19
product, 5 kcal/mol relative to the reactant
C 1.38 -0.26 -1.98
C 1.70 1.05 -1.41
N 1.11 -1.29 -2.43
P -0.06 -0.98 1.25
C -0.86 -0.94 2.90
C -1.55 -0.98 0.17
C 0.74 2.13 -1.88
F -0.53 1.86 -1.40
H 1.66 0.97 -0.33
H 2.71 1.32 -1.70
H 0.21 -2.36 1.20
H -0.12 -1.16 3.68
H -1.24 0.06 3.09
H -1.68 -1.65 2.98
H -1.98 0.02 0.17
H -1.26 -1.21 -0.85
H -2.30 -1.69 0.51
H 1.06 3.09 -1.50
H 0.68 2.16 -2.97

Changing bonds at start, saddle and product (Å; atoms numbered as listed): C1-P4 1.85, 1.89, 3.60; N3-H11 1.02, 1.64, 3.89; P4-H11 2.66, 1.54, 1.41


C[S-].N=CCc1ccc(Cl)cc1 → CS.[NH-]/C=C/c1ccc(Cl)cc1 (hydrogen transfer between molecules)

23
reactant, positions in Å
C -1.11 -0.64 -2.28
C -0.30 -0.89 -1.05
N -0.84 -0.97 -3.48
C 0.08 0.41 -0.38
C 0.81 1.38 -1.07
C 1.17 2.58 -0.46
C 0.78 2.80 0.85
Cl 1.23 4.30 1.62
C 0.05 1.86 1.56
C -0.30 0.66 0.94
H -2.05 -0.11 -2.12
H -0.89 -1.49 -0.34
H 0.60 -1.45 -1.33
H 0.06 -1.46 -3.50
H 1.10 1.20 -2.10
H 1.74 3.33 -0.99
H -0.24 2.05 2.58
H -0.89 -0.10 1.46
C -0.03 -2.75 1.98
S -1.81 -2.40 1.81
H 0.28 -3.56 1.31
H 0.59 -1.88 1.75
H 0.22 -3.06 3.00

23
transition state, 14 kcal/mol above the reactant
C -1.55 -0.80 -1.67
C -0.26 -0.56 -1.07
N -1.88 -1.60 -2.63
C -0.04 0.70 -0.38
C 1.07 1.52 -0.65
C 1.29 2.71 0.03
C 0.39 3.11 1.01
Cl 0.65 4.62 1.86
C -0.70 2.32 1.33
C -0.91 1.13 0.65
H -2.39 -0.25 -1.23
H -0.39 -1.54 0.11
H 0.57 -0.89 -1.69
H -1.03 -2.07 -2.97
H 1.76 1.22 -1.43
H 2.14 3.34 -0.21
H -1.37 2.63 2.12
H -1.74 0.50 0.93
C 1.04 -3.32 1.10
S -0.52 -2.45 1.38
H 0.92 -4.14 0.39
H 1.80 -2.63 0.73
H 1.39 -3.74 2.04

23
product, 5 kcal/mol relative to the reactant
C -1.94 -1.52 -1.48
C -0.63 -0.99 -1.51
N -2.41 -2.60 -2.05
C -0.20 0.20 -0.87
C 1.13 0.67 -1.04
C 1.62 1.80 -0.41
C 0.79 2.53 0.44
Cl 1.40 3.96 1.24
C -0.53 2.13 0.62
C -1.01 1.00 -0.01
H -2.67 -0.96 -0.90
H -0.35 -1.95 0.57
H 0.11 -1.51 -2.11
H -1.65 -3.05 -2.56
H 1.79 0.11 -1.69
H 2.65 2.11 -0.56
H -1.17 2.70 1.28
H -2.04 0.71 0.18
C 1.16 -1.00 2.14
S -0.08 -2.29 1.85
H 1.98 -1.09 1.43
H 0.73 -0.01 2.06
H 1.55 -1.15 3.14

Changing bonds at start, saddle and product (Å; atoms numbered as listed): C2-H12 1.10, 1.54, 2.31; H12-S20 2.52, 1.57, 1.35


OC1OC(C=S)=C1S → OC1O/C(=C/S)C1=S ([1,5] hydrogen shift)

12
reactant, positions in Å
O 2.03 -0.71 1.42
C 1.15 0.24 0.98
O 1.31 0.60 -0.45
C -0.04 0.28 -0.62
C -0.77 0.46 -1.82
S -2.34 0.04 -1.97
C -0.29 -0.14 0.65
S -1.60 -0.74 1.55
H 1.89 -1.51 0.91
H 1.27 1.13 1.59
H -0.23 0.90 -2.65
H -2.44 -0.70 0.50

12
transition state, 5 kcal/mol above the reactant
O 2.06 -0.71 1.45
C 1.18 0.24 1.01
O 1.34 0.60 -0.42
C -0.00 0.28 -0.61
C -0.81 0.42 -1.72
S -2.42 -0.07 -1.66
C -0.26 -0.14 0.68
S -1.64 -0.72 1.41
H 1.92 -1.52 0.95
H 1.30 1.13 1.62
H -0.42 0.84 -2.63
H -2.30 -0.52 -0.00

12
product, -6 kcal/mol relative to the reactant
O 2.09 -0.69 1.47
C 1.20 0.25 1.05
O 1.30 0.58 -0.38
C -0.05 0.28 -0.56
C -0.78 0.41 -1.68
S -2.45 -0.03 -1.81
C -0.26 -0.14 0.80
S -1.46 -0.78 1.68
H 1.92 -1.52 1.00
H 1.34 1.14 1.65
H -0.33 0.81 -2.58
H -2.58 -0.47 -0.54

Bond lengths, start to saddle to product (Å; atoms in order): S8-H12 1.35, 1.57, 2.51; S6-H12 2.59, 1.72, 1.35